Calculated start, saddle point and product (electronic energies, gas phase; machine-learned potential, ±0.7 kcal/mol)

C=NN(C)C(C)C(=O)CC → C/N=N/C.C=CC(=O)CC

24
reactant, positions in Å
C 1.48 -2.04 1.25
N 0.76 -0.98 1.31
N 1.26 0.20 0.85
C 2.42 0.19 -0.01
C 0.20 1.16 0.49
C -0.76 1.38 1.65
C -0.45 0.71 -0.82
O 0.04 1.06 -1.87
C -1.64 -0.21 -0.75
C -2.05 -0.75 -2.11
H 1.05 -2.93 1.67
H 2.48 -2.09 0.82
H 2.29 -0.46 -0.88
H 3.29 -0.15 0.55
H 2.61 1.20 -0.36
H 0.72 2.09 0.26
H -1.25 0.45 1.93
H -0.20 1.74 2.51
H -1.51 2.12 1.37
H -2.46 0.35 -0.29
H -1.40 -1.01 -0.04
H -1.23 -1.32 -2.55
H -2.91 -1.41 -2.01
H -2.29 0.06 -2.79

24
transition state, 52.3 kcal/mol above the reactant
C 0.76 -1.30 2.23
N 1.01 -1.40 0.91
N 1.72 -0.39 0.49
C 2.06 -0.54 -0.92
C 0.35 1.24 0.58
C -0.36 1.05 1.78
C -0.32 1.04 -0.72
O 0.06 1.65 -1.71
C -1.46 0.05 -0.79
C -1.88 -0.26 -2.22
H 0.18 -2.11 2.66
H 1.50 -0.82 2.87
H 1.30 -1.08 -1.48
H 3.00 -1.10 -0.97
H 2.23 0.44 -1.36
H 1.20 1.91 0.55
H -0.04 -0.17 2.16
H -0.03 1.63 2.64
H -1.43 0.91 1.72
H -2.30 0.45 -0.23
H -1.14 -0.86 -0.26
H -1.05 -0.69 -2.78
H -2.71 -0.97 -2.23
H -2.19 0.64 -2.74

24
product, 14.1 kcal/mol relative to the reactant
C 0.98 -1.59 2.00
N 1.08 -1.53 0.55
N 2.14 -1.00 0.17
C 2.26 -0.95 -1.28
C -0.07 1.86 0.82
C -0.78 1.71 1.94
C -0.44 1.28 -0.50
O 0.25 1.54 -1.47
C -1.65 0.38 -0.60
C -1.89 -0.13 -2.01
H 0.89 -2.64 2.29
H 1.84 -1.13 2.49
H 1.41 -1.43 -1.77
H 3.19 -1.45 -1.55
H 2.32 0.09 -1.58
H 0.85 2.43 0.81
H 0.06 -1.08 2.30
H -0.47 2.16 2.86
H -1.70 1.14 1.95
H -2.51 0.93 -0.23
H -1.49 -0.46 0.09
H -1.03 -0.70 -2.36
H -2.76 -0.77 -2.03
H -2.04 0.70 -2.70

Changing bonds at start, saddle and product (Å; atoms numbered as listed): N3–C5 1.47, 2.14, 3.67; C6–H17 1.09, 1.31, 2.94; C1–H17 3.76, 1.39, 1.09